Calculated reactions, lowest barriers found (gas phase, no zero-point energy; reactants and products apart; closed-shell steps only; machine-learned potential, ±3 kJ/mol)

reaction, barrier, reaction energy (kJ/mol)
C=CN(C)C.CC(=O)OCC(N)=O -> CC(=O)OCC(=O)NCCN(C)C | 344 | -57
CC1=NCCC=CS1 -> C=C[C@H]1S[C@@]1(C)N=C | 187 | +76
CC1=NCCC=CS1 -> C=C=NCC/C=C\S | 224 | +123
CC1=NCCC=CS1 -> C[C@]12NCC=C[C@H]1S2 | 237 | +12
CC1=NCCC=CS1 -> CC#N.S=CC1CC1 | 260 | +97
CC1=NCCC=CS1 -> C=C1NCCC=CS1 | 263 | +41
CC1=NCCC=CS1 -> C/C=N/C/C=C\C=S | 269 | +78
CC1=NCCC=CS1 -> C=C=NCCCC=S | 307 | +123
COC(=C=N)C(F)N[SiH2]C -> CO/C(C#N)=C\N[SiH2]C.F | 124 | -84
COC(=C=N)C(F)N[SiH2]C -> CO/C(C#N)=C/N[SiH2]C.F | 165 | -64
CN=C(F)F.S=C1CN1 -> CNC(F)(F)SC1=NC1 | 47 | -70
CN=C(F)F.S=C1CN1 -> CN=C(F)F.SC1=NC1 | 90 | +12
CN=C(F)F.S=C1CN1 -> CNC(F)(F)N1CC1=S | 110 | -99
CN=C(F)F.S=C1CN1 -> C=NC(F)(F)SC1CN1 | 120 | -76
CN=C(F)F.S=C1CN1 -> C=NC(F)(F)C1(S)CN1 | 140 | -100
CN=C(F)F.S=C1CN1 -> CNC(F)(F)SC1=CN1 | 219 | +90